Computed reactions and their energies (electronic energies, gas phase; products apart; closed-shell steps only; ±3 kJ/mol)

C=C=C(Br)OCCC

| product | reaction energy (kJ/mol) |
|---|---|
| C=CC.C=CC(=O)Br | -79 |
| CC#CBr.CCC=O | +30 |
| C=C(CCC)C(=O)Br | -190 |

O[C@]1(F)CCCC[C@H]1Br

| product | reaction energy (kJ/mol) |
|---|---|
| F.O=C1CCCCC1Br | +54 |
| F.OC1=CCCCC1Br | +89 |
| Br.OC1(F)C=CCCC1 | +98 |
| O[C@H]1CCCC[C@]1(F)Br | +41 |
| O[C@]1(F)CCC[C@H]1CBr | +28 |
| FC1=CCCCC1Br.O | +109 |
| CCCCC(Br)C(=O)F | +42 |

C=C(N)/C(=C\Cl)C(C)NN

| product | reaction energy (kJ/mol) |
|---|---|
| C[C@H](NN)C1=C(N)C[C@H]1Cl | -6 |

C=C=CC(=O)C1=CC(C)S1

| product | reaction energy (kJ/mol) |
|---|---|
| C=C=CC(=O)C(=S)/C=C/C | -12 |